Easiest reactions found, calculated (gas phase, no zero-point energy; reactants and products apart; ±0.6 kcal/mol)

product, barrier, reaction energy (kcal/mol)

C/C=N/CC#CC=O
C=C=CC=O.CC#N	41.5	-7.0
CC1N=CC=C1C=O	60.5	-41.3
C/C=[NH+]/C=C=C=C[O-]	64.3	19.3

---

C=C[C@@H]1C[C@H]1S.CC1=C(F)CN1
CC1=NC[C@]1(F)[C@@H](C)[C@@H]1C[C@H]1S	23.4	-40.4
CC1=NC[C@]1(F)CC[C@@H]1C[C@H]1S	23.6	-39.1